Reactions found by calculation (gas phase, electronic energies; reactants and products apart; closed-shell steps only; machine-learned potential)

CCC[C@@H:1](C)[C@@H:2](OC)[Cl:3]>>CCC/[C:1](C)=[CH:2]\OC.[ClH:3]
broken C1–H4, C2–Cl3; formed Cl3–H4
barrier 38.7 ± 0.6 kcal/mol; energy change 20.2 ± 0.6 kcal/mol

CC[CH2:1][C@@H:2](C)[C@@H:3](OC)[Cl:4]>>CC[CH2:1][C@@H:3](OC)[C@@H:2](C)[Cl:4]
broken C1–C2, C3–Cl4; formed C1–C3, C2–Cl4
barrier 71.6 ± 0.6 kcal/mol; energy change 3.6 ± 0.6 kcal/mol

CC[CH2:1][C@H:2]([C@H](Cl)OC)[CH3:3]>>CC/[CH:1]=[CH:2]/C(Cl)OC.[CH4:3]
broken C1–H4, C2–C3; formed C3–H4
barrier 93.3 ± 2.1 kcal/mol; energy change 21.7 ± 0.6 kcal/mol

CCC[C@H]([C@H](Cl)[O:2][CH3:3])[CH3:1]>>CCC[C@H]([C@H](Cl)[OH:2])[CH2:1][CH3:3]
broken C1–H4, O2–C3; formed C1–C3, O2–H4
barrier 121.5 ± 2.1 kcal/mol; energy change -7.6 ± 0.6 kcal/mol

CC[C@@H]1C(=S)[C@@H:2](Cl)C(=O)[S:1]1>>CCC1C([S-])=[C:2](Cl)C(=O)[SH+:1]1
broken C2–H3; formed S1–H3
barrier 57.0 ± 0.7 kcal/mol; energy change 25.6 ± 0.7 kcal/mol

CC[C@H]1SC(=O)[C@H:1](Cl)C1=[S:2]>>CCC1SC(=O)[C:1](Cl)=C1[SH:2]
broken C1–H3; formed S2–H3
barrier 60.8 ± 0.7 kcal/mol; energy change -9.3 ± 0.7 kcal/mol

CC[C@H:1]1SC(=O)[C@H](Cl)C1=[S:2]>>CC[C:1]1=C([SH:2])C(Cl)C(=O)S1
broken C1–H3; formed S2–H3
barrier 63.4 ± 0.7 kcal/mol; energy change -3.1 ± 0.7 kcal/mol

C[CH2:1][C@@H:2]1C(=S)[C@@H](Cl)C(=[O:4])[S:3]1>>C/[CH:1]=[CH:2]/C(=S)C(Cl)C(=[S:3])[OH:4]
broken C1–H5, C2–S3; formed O4–H5
barrier 70.2 ± 0.7 kcal/mol; energy change 19.8 ± 0.7 kcal/mol

CC[C@@H:1]1C(=S)[C@@H](Cl)[C:3](=O)[S:2]1>>CC[C:1](C(=S)C(Cl)[CH:3]=O)=[S:2]
broken C1–H4, S2–C3; formed C3–H4
barrier 72.8 ± 0.7 kcal/mol; energy change 26.4 ± 0.7 kcal/mol

CC[C@H]1SC(=[O:1])[C@H:2](Cl)C1=S>>CCC1SC([OH:1])=[C:2](Cl)C1=S
broken C2–H3; formed O1–H3
barrier 73.7 ± 0.7 kcal/mol; energy change -0.4 ± 0.7 kcal/mol

C[C:1]1=[C:2](C=N)C1.OC1C(=[C:4]=S)[NH:3]1>>C[C@@H:1]1C[C@@:2]1(C=N)[C:4](=S)C1=[N:3][C@@H]1O
broken N3–H5; formed C1–H5, C2–C4
barrier 18.1 ± 0.8 kcal/mol; energy change -56.2 ± 0.9 kcal/mol

C[C:1]1=C(C=[NH:2])C1.OC1N[C:3]1=[C:4]=S>>C[C@:1]12CC1=C[NH:2][C@:3]1(N[C@@H]1O)[C:4]2=S
formed C1–C4, N2–C3
barrier 29.1 ± 0.8 kcal/mol; energy change -53.4 ± 0.9 kcal/mol